Loss of hydrogen cyanide, calculated (gas phase, electronic energies; products apart; closed-shell steps only)

(barrier, reaction energy; kcal/mol)
- C=C1CN(C=N)C(=O)C1=O → C#N.C=C1CN=C(O)C1=O: 37.2 ± 0.7, +19.5 ± 0.7
- C[C@H](O)[C@](O)(C#N)NO → C#N.CC(O)C(=O)NO: 45.5 ± 0.6, +1.8 ± 0.6
- C=NC1N=CC=C1N → C#N.NC1=CCN=C1: 45.6 ± 0.6, +7.0 ± 0.6
- C=NC1N=CC=C1N → C#N.NC1=CN=CC1: 55.6 ± 0.6, +9.6 ± 0.6
- C=NOC(O)O[SiH3] → C#N.OC(O)O[SiH3]: 60.6 ± 0.5, -26.6 ± 0.5
- CCCO[SiH](C)OC#N → C#N.CCCO[Si](C)=O: 68.8 ± 0.7, +19.4 ± 0.6
- C=NC(C)CN(OC)C(C)C → C#N.CCCN(OC)C(C)C: 78.5 ± 2.1, +3.1 ± 0.8
- COC(=C=C(C)C(C)O)C=N → C#N.COC=C=C(C)C(C)O: 107.6 ± 2.1, +15.3 ± 0.8